Calculated reaction energies (electronic energies, gas phase; reactants and products apart; closed-shell steps only)

C[OH:3].Nc1ccc(CN=[C:1]=[S:2])cc1>>C[O:3]/[C:1](=N\Cc1ccc(N)cc1)[SH:2]
broken O3–H4; formed C1–O3, S2–H4
ΔE -3 ± 4 kJ/mol

---

C=C[CH:3]=[CH2:4].CS([CH2:1]N=C=S)=[O:2]>>C=C[CH2:3][CH2:4][O:2][S+](C)/[CH:1]=N\[C-]=S
broken C1–H5; formed O2–C4, H5–C3
ΔE 53 ± 3 kJ/mol

C=C[CH:4]=[CH2:3].CS([CH2:1]N=C=S)=[O:2]>>C=C[CH2:4][CH2:3][O:2][S+](C)/[CH:1]=N/[C-]=S
broken C1–H5; formed O2–C3, H5–C4
ΔE 43 ± 3 kJ/mol

C=C[CH:4]=[CH2:3].S=C=NCS([CH3:1])=[O:2]>>C=C[CH2:4][CH2:3][O:2][S+](CN=C=S)[CH2-:1]
broken C1–H5; formed O2–C3, H5–C4
ΔE 67 ± 3 kJ/mol

---

COC(=O)[C:1](OC)([CH3:2])[Cl:3]>>COC(=O)[C:1](OC)=[CH2:2].[ClH:3]
broken C1–Cl3, C2–H4; formed Cl3–H4
ΔE 68 ± 3 kJ/mol

COC(=O)[C:1](Cl)([CH3:2])[O:3]C>>COC(=O)[C:1](Cl)=[CH2:2].C[OH:3]
broken C1–O3, C2–H4; formed O3–H4
ΔE 85 ± 3 kJ/mol

COC(=O)[C:1](OC)([CH3:2])[Cl:3]>>COC(=O)[CH:1](OC)[CH2:2][Cl:3]
broken C1–Cl3, C2–H4; formed C1–H4, C2–Cl3
ΔE 16 ± 3 kJ/mol

CC(Cl)(O[CH3:3])[C:2](=O)[O:1]C>>CC1(Cl)O[CH2:3][C:2]1=O.C[OH:1]
broken O1–C2, C3–H4; formed O1–H4, C2–C3
ΔE 143 ± 3 kJ/mol

---

C[N+](=[CH2:3])[O-:4].NC(=O)CN=[C:1]=[S:2]>>CN1[CH2:3][S:2]/[C:1](=N/CC(N)=O)[O:4]1
formed C1–O4, S2–C3
ΔE -89 ± 3 kJ/mol

C[N+](=[CH2:3])[O-:4].NC([CH2:1]N=C=S)=[O:2]>>CN([CH2:3][O:2]/C(N)=[CH:1]/N=C=S)[OH:4]
broken C1–H5; formed O2–C3, H5–O4
ΔE 25 ± 3 kJ/mol

N[C:1](CN=C=S)=[O:2].[O-][N+](=[CH2:3])[CH3:4]>>N[C:1](CN=C=S)([OH:2])[CH2:3][N+]([O-])=[CH2:4]
broken C4–H5; formed C1–C3, O2–H5
ΔE -17 ± 3 kJ/mol

C=[N+:2](C)[O-:3].NC(=O)CN=C=[S:1]>>C=[N:2]C.NC(=O)CN=C=[S:1]=[O:3]
broken N2–O3; formed S1–O3
ΔE 61 ± 3 kJ/mol

---

C=CC(OC)=[CH2:2].S=[C:1]=NCC1CCC1>>C=C/C(=[O+]/C)[CH2:2]/[C:1]([S-])=N/CC1CCC1
formed C1–C2
ΔE 93 ± 4 kJ/mol

---

C/C([SH:1])=[C:2](/C)Cl.C=C1ON(O)[C:3]1=[CH2:4]>>C=C1ON(O)[C@@:3]1([C@:2](C)(Cl)C(C)=[S:1])[CH3:4]
broken S1–H5; formed C2–C3, H5–C4
ΔE -109 ± 4 kJ/mol

C/C([SH:1])=[C:2](/C)Cl.C=C1ON(O)[C:3]1=[CH2:4]>>C=C1ON(O)[C@:3]1([C@:2](C)(Cl)C(C)=[S:1])[CH3:4]
broken S1–H5; formed C2–C3, H5–C4
ΔE -110 ± 4 kJ/mol

C/C([SH:1])=[C:2](/C)Cl.C=C1ON(O)[C:3]1=[CH2:4]>>C=C1ON(O)[C@@H:3]1[CH2:4][C@:2](C)(Cl)C(C)=[S:1]
broken S1–H5; formed C2–C4, H5–C3
ΔE -115 ± 4 kJ/mol

C/C([SH:1])=[C:2](/C)Cl.C=C1ON(O)[C:3]1=[CH2:4]>>C=C1ON(O)[C@H:3]1[CH2:4][C@:2](C)(Cl)C(C)=[S:1]
broken S1–H5; formed C2–C4, H5–C3
ΔE -115 ± 4 kJ/mol

C/[C:1](S)=C(\Cl)[CH3:2].C=C1ON(O)[C:3]1=[CH2:4]>>C=C1ON(O)[C@@:3]1([C@:1](C)(S)C(Cl)=[CH2:2])[CH3:4]
broken C2–H5; formed C1–C3, H5–C4
ΔE -91 ± 4 kJ/mol

C/[C:1](S)=[C:2](/C)Cl.ON1OC(=[CH2:3])C1=[CH2:4]>>C[C@:1]1(S)[C@:2](C)(Cl)[CH2:4]C2=C(ON2O)[CH2:3]1
formed C1–C3, C2–C4
ΔE -144 ± 4 kJ/mol

---

CC1=[CH:1]C(=[NH:2])NCC1>>CC1=[C:1]=C([NH2:2])NCC1
broken C1–H3; formed N2–H3
ΔE 186 ± 2 kJ/mol

CC1=C[C:1](=[NH:2])[NH:3]CC1>>C/C(=C/[C:1]#[N:2])CC[NH2:3]
broken C1–N3, N2–H4; formed N3–H4
ΔE 42 ± 2 kJ/mol

C[C:1]1=CC(=N)N[CH2:2]C1>>C[CH:1]1C=C([NH-])[NH+]=[CH:2]C1
broken C2–H3; formed C1–H3
ΔE 198 ± 9 kJ/mol

CC1=CC(=[NH:1])NC[CH2:2]1>>CC1=[CH:2]CNC([NH2:1])=C1
broken C2–H3; formed N1–H3
ΔE 36 ± 2 kJ/mol

N=C1C=C([CH3:1])CC[NH:2]1>>[NH-]C1=CC(=[CH2:1])CC[NH2+:2]1
broken C1–H3; formed N2–H3
ΔE 187 ± 2 kJ/mol

CC1=C[C:1](=N)[NH:2][CH2:3]C1>>C/C(=C/[CH:1]=N)C[CH:3]=[NH:2]
broken C1–N2, C3–H4; formed C1–H4
ΔE 109 ± 2 kJ/mol

---

C=C(F)C(C)(NC1=[CH:2]C1)[SH:1]>>C=C(F)C(C)([NH+]=C1C[CH2:2]1)[S-:1]
broken S1–H3; formed C2–H3
ΔE 25 ± 3 kJ/mol

C=C(F)C(C)([SH:1])[NH:2]C1=CC1>>C=C(F)C(C)([S-:1])[NH2+:2]C1=CC1
broken S1–H3; formed N2–H3
ΔE 125 ± 3 kJ/mol

C=C(F)[C:1](C)([SH:2])[NH:3]C1=CC1>>C=C(F)/[C:1](C)=[N:3]/C1=CC1.[SH2:2]
broken C1–S2, N3–H4; formed S2–H4
ΔE 68 ± 3 kJ/mol

CC(NC1=CC1)([C:2](F)=[CH2:1])[SH:3]>>C[C@@]1(NC2=CC2)[C@@:2](F)([CH3:1])[S:3]1
broken S3–H4; formed C1–H4, C2–S3
ΔE -30 ± 3 kJ/mol

CC(S)([C:2](F)=[CH2:1])[NH:3]C1=CC1>>C[C@]1(S)[C@:2](F)([CH3:1])[N:3]1C1=CC1
broken N3–H4; formed C1–H4, C2–N3
ΔE 37 ± 3 kJ/mol

C=C(F)C(C)(S)[NH:1][C:2]1=C[CH2:3]1>>C=C(F)C(C)(S)[N:1]=[C:2]=C[CH3:3]
broken N1–H4, C2–C3; formed C3–H4
ΔE -113 ± 3 kJ/mol

---

C[C:1](OCN=C=S)=[O:2].[N+](#[CH:3])[O-:4]>>C[C:1]1(OCN=C=S)[O:2][CH:3]=N[O:4]1
formed C1–O4, O2–C3
ΔE -110 ± 3 kJ/mol

C[C:2](=O)[O:1]CN=C=S.[N+](#[CH:3])[O-:4]>>C[C:2](=O)[O:4]/N=[CH:3]\[O:1]CN=C=S
broken O1–C2; formed O1–C3, C2–O4
ΔE -92 ± 3 kJ/mol

C[C:5](=O)[O:4][CH2:1][N:2]=C=[S:3].[N+](#[CH:6])[O-:7]>>C(#[N:2])[SH:3].C[C:5](=O)[O:7][N+]#[C-:6].[CH2:1]=[O:4]
broken C1–N2, O4–C5, C6–H8; formed S3–H8, C5–O7
ΔE 185 ± 3 kJ/mol

C#[N+:2][O-:3].CC(=O)OCN=C=[S:1]>>C#[N:2].CC(=O)OCN=C=[S:1]=[O:3]
broken N2–O3; formed S1–O3
ΔE -35 ± 3 kJ/mol

C#[N+:3][O-:4].C[C:2](=O)[O:1]CN=C=S>>C#[N:3].C[C:2](=O)[O:4][O:1]CN=C=S
broken O1–C2, N3–O4; formed O1–O4, C2–O4
ΔE 42 ± 3 kJ/mol

---

S=C=NCC[CH:1]=[CH2:2].[SiH4:3]>>S=C=NCC[CH:1]([CH3:2])[SiH3:3]
broken Si3–H4; formed C1–Si3, C2–H4
ΔE -121 ± 2 kJ/mol

S=[C:2]=[N:1]CC[CH:3]=[CH2:4].[SiH4:5]>>S=[C:2]1[N:1]([SiH3:5])CC[CH:3]1[CH3:4]
broken Si5–H6; formed N1–Si5, C2–C3, C4–H6
ΔE -242 ± 2 kJ/mol

C(C[CH:3]=[CH2:4])N=[C:1]=[S:2].[SiH4:5]>>C1C[CH:3]([CH2:4][SiH3:5])[C:1]([SH:2])=N1
broken Si5–H6; formed C1–C3, S2–H6, C4–Si5
ΔE -129 ± 2 kJ/mol

C=CCCN=[C:1]=[S:2].[SiH4:3]>>C=CCC/N=[C:1](/[SH:2])[SiH3:3]
broken Si3–H4; formed C1–Si3, S2–H4
ΔE -25 ± 2 kJ/mol

---

CO[OH:3].S=[C:2]=[N:1]Cc1ccncc1>>CO[O:3][C:2](=S)[NH:1]Cc1ccncc1
broken O3–H4; formed N1–H4, C2–O3
ΔE -78 ± 4 kJ/mol

---

S=[C:2]=[N:1]Cc1ccc(Cl)cc1.[BrH:3]>>S=[C:2]([NH:1]Cc1ccc(Cl)cc1)[Br:3]
broken Br3–H4; formed N1–H4, C2–Br3
ΔE -46 ± 4 kJ/mol

Clc1ccc(CN=[C:1]=[S:2])cc1.[BrH:3]>>Clc1ccc(C/N=[C:1](/[SH:2])[Br:3])cc1
broken Br3–H4; formed C1–Br3, S2–H4
ΔE -4 ± 4 kJ/mol

Clc1ccc(CN=[C:1]=[S:2])cc1.[BrH:3]>>Clc1ccc(C[N+]#[C-:1])cc1.[SH:2][Br:3]
broken C1–S2, Br3–H4; formed S2–Br3, S2–H4
ΔE 116 ± 4 kJ/mol

S=C=NCc1ccc(Cl)[cH:2][cH:1]1.[BrH:3]>>S=C=NCC1=CC=C(Cl)[CH:2]([Br:3])[CH2:1]1
broken Br3–H4; formed C1–H4, C2–Br3
ΔE 41 ± 4 kJ/mol

S=[C:2]=[N:1]Cc1ccc(Cl)cc1.[BrH:3]>>S=[CH:2][N:1](Cc1ccc(Cl)cc1)[Br:3]
broken Br3–H4; formed N1–Br3, C2–H4
ΔE 63 ± 4 kJ/mol